Isomers by computed energy, kcal/mol (gas phase, no zero-point energy; best shapes found; ±0.5 kcal/mol)

| isomer | energy |
|---|---|
| C=C/C=C(/Br)C=C | 0 |
| C=CC1(Br)C=CC1 | 12 |
| Br[C@@]12C=C[C@@H]1CC2 | 16 |
| Br[C@@]12C[C@H]3C[C@@H]1[C@H]32 | 25 |
| C[C@@H]1[C@@H]2C=C[C@]12Br | 31 |